Calculated start, saddle point and product (gas phase, no zero-point energy; ±2 kJ/mol)

[BH3-][S+]1CC1S(C)=O → C=C[S+](C)O[BH2-]S

Reactant (Å):
C 0.793 0.348 1.018
S -0.667 -0.588 1.541
C -0.165 0.058 -0.071
S -1.161 1.420 -0.686
C 0.053 1.912 -1.919
O -2.306 0.849 -1.414
H 1.704 -0.230 1.064
H 0.829 1.359 1.400
H 0.047 -0.729 -0.787
H 0.970 2.226 -1.424
H 0.228 1.077 -2.594
H -0.384 2.747 -2.463
B -0.034 -2.483 1.495
H -0.124 -2.783 0.335
H -0.825 -3.013 2.226
H 1.087 -2.401 1.924

Transition state (Å), 124 kJ/mol above it:
C 1.088 0.397 0.798
S -0.586 -0.975 1.517
C 0.272 0.176 -0.277
S -1.023 1.328 -0.703
C -0.032 2.217 -1.919
O -2.049 0.598 -1.470
H 1.968 -0.207 0.966
H 0.952 1.268 1.424
H 0.427 -0.627 -0.988
H 0.817 2.688 -1.428
H 0.291 1.514 -2.684
H -0.688 2.968 -2.353
B -0.201 -2.746 1.543
H -0.629 -3.418 0.660
H -1.232 -2.298 2.294
H 0.673 -3.112 2.263

Product (Å), at -111 kJ/mol:
C 1.905 0.442 1.224
S -1.434 -0.914 2.108
C 1.333 0.116 0.069
S -0.303 0.682 -0.255
C -0.003 1.416 -1.851
O -1.106 -0.550 -0.717
H 2.910 0.118 1.455
H 1.371 1.020 1.965
H 1.782 -0.509 -0.692
H 0.631 2.287 -1.707
H 0.466 0.684 -2.504
H -0.972 1.711 -2.247
B -1.299 -1.701 0.378
H -2.284 -2.274 0.019
H -2.675 -0.422 2.020
H -0.279 -2.339 0.377

Changing bonds at start, saddle and product (Å; atoms numbered as listed): C1–S2 1.81, 2.28, 3.71; S2–C3 1.81, 2.30, 3.59; B13–H15 1.20, 1.35, 2.49; S2–H15 2.52, 1.66, 1.34; O6–B13 4.97, 4.87, 1.60